Calculated start, saddle point and product (gas phase, electronic energies; from a machine-learned potential, ±0.5 kcal/mol)

B/C(F)=N/C → C[N+]#C[BH2-]F ([1,2] shift of a group)

10
reactant, positions in Å
B 1.46 -1.41 -0.63
C 0.28 -0.60 0.02
F -0.43 -1.31 0.95
N 0.02 0.57 -0.30
C -1.08 1.31 0.30
H 2.54 -1.37 -0.13
H 1.27 -2.04 -1.61
H -1.60 0.76 1.08
H -1.78 1.59 -0.48
H -0.68 2.23 0.72

10
transition state, 4 kcal/mol above the reactant
B 1.25 -1.61 -0.49
C 0.27 -0.56 0.04
F 0.73 0.11 -1.26
N -0.54 -0.05 0.80
C -1.18 1.23 0.60
H 0.83 -2.46 -1.20
H 2.39 -1.53 -0.18
H -0.75 1.78 -0.23
H -2.24 1.06 0.42
H -1.09 1.81 1.52

10
product, -35 kcal/mol relative to the reactant
B 1.38 -1.33 -0.94
C 0.30 -0.31 -0.24
F 1.81 -0.73 -2.12
N -0.46 0.38 0.28
C -1.41 1.23 0.93
H 0.73 -2.34 -1.09
H 2.23 -1.45 -0.08
H -1.43 2.19 0.42
H -2.38 0.76 0.89
H -1.10 1.37 1.96

Bond lengths, start to saddle to product (Å; atoms in order): C2–F3 1.37, 1.54, 2.45; B1–F3 2.47, 1.96, 1.40


CC(=O)[C@@H]1CC[C@H](C)CC1 → C=CC(C)CC/C=C(/C)O

26
reactant, positions in Å
C -0.72 2.80 1.09
C 0.10 2.08 0.05
O 1.28 2.33 -0.09
C -0.63 1.08 -0.83
C 0.33 0.32 -1.75
C 1.18 -0.69 -0.98
C 0.34 -1.65 -0.15
C 1.22 -2.60 0.65
C -0.59 -0.87 0.77
C -1.48 0.10 -0.01
H -0.15 3.64 1.48
H -1.67 3.14 0.68
H -0.94 2.12 1.91
H -1.31 1.68 -1.44
H -0.27 -0.21 -2.50
H 0.97 1.02 -2.28
H 1.81 -1.25 -1.68
H 1.86 -0.14 -0.32
H -0.28 -2.24 -0.83
H 0.63 -3.30 1.23
H 1.86 -2.04 1.34
H 1.88 -3.18 -0.01
H -1.21 -1.56 1.35
H 0.02 -0.31 1.50
H -2.15 0.63 0.65
H -2.10 -0.47 -0.70

26
transition state, 67 kcal/mol above the reactant
C -0.92 3.02 0.90
C -0.18 1.88 0.28
O 0.74 1.30 1.00
C -0.63 1.23 -0.86
C 0.19 0.32 -1.75
C 1.13 -0.71 -1.10
C 0.43 -1.71 -0.16
C 1.47 -2.56 0.56
C -0.46 -0.96 0.80
C -1.54 -0.27 0.25
H -0.22 3.81 1.17
H -1.67 3.42 0.23
H -1.40 2.68 1.83
H -1.45 1.72 -1.37
H -0.51 -0.22 -2.40
H 0.79 0.95 -2.41
H 1.62 -1.26 -1.90
H 1.90 -0.18 -0.54
H -0.19 -2.37 -0.78
H 0.99 -3.31 1.19
H 2.09 -1.93 1.20
H 2.12 -3.07 -0.14
H -0.51 -1.26 1.85
H 0.37 0.23 1.09
H -2.26 0.21 0.90
H -1.95 -0.58 -0.71

26
product, 34 kcal/mol relative to the reactant
C -0.22 3.44 0.90
C 0.51 2.40 0.12
O 1.86 2.50 0.30
C -0.07 1.47 -0.65
C 0.68 0.43 -1.42
C 1.06 -0.83 -0.61
C -0.10 -1.78 -0.32
C 0.44 -3.07 0.29
C -1.13 -1.18 0.59
C -2.44 -1.16 0.35
H 0.11 4.43 0.60
H -1.29 3.35 0.75
H 0.00 3.34 1.97
H -1.15 1.48 -0.70
H 0.10 0.12 -2.29
H 1.60 0.86 -1.83
H 1.82 -1.39 -1.16
H 1.52 -0.53 0.34
H -0.59 -2.02 -1.27
H -0.37 -3.78 0.48
H 0.94 -2.87 1.24
H 1.16 -3.54 -0.38
H -0.76 -0.76 1.52
H 2.30 1.82 -0.22
H -3.14 -0.74 1.06
H -2.85 -1.57 -0.56

Changing bonds at start, saddle and product (Å; atoms numbered as listed): C4–C10 1.53, 2.07, 3.68; C9–H24 1.10, 1.48, 4.63; O3–H24 3.33, 1.14, 0.96